Calculated relative energies of isomers, kJ/mol (electronic energies, gas phase; best shapes found; from a machine-learned potential, ±3 kJ/mol)

| isomer | energy |
|---|---|
| CC(C)(C)c1ccon1 | 0 |
| CC(C)(C)N=C=CC=O | 1 |
| CC1(C)CN2OCC=C21 | 215 |
| CC(C)(C)C1=C=CON1 | 248 |

---

| isomer | energy |
|---|---|
| C=CC/N=N/C(=C)OC | 0 |
| C=C1CN1/N=C(\C)OC | 36 |
| C#CC/N=N/C(C)OC | 59 |

---

| isomer | energy |
|---|---|
| CC(=O)CC(F)N(C)C | 0 |
| C/C(O)=C/C(F)N(C)C | 19 |
| C/C(O)=C\C(F)N(C)C | 47 |

---

| isomer | energy |
|---|---|
| C/N=C1/CCC(C)N1 | 0 |
| CN=C=CCC(C)N | 133 |
| C=N[C]CCC(C)N | 223 |

---

| isomer | energy |
|---|---|
| C[Si]1(C)CC2CCCN21 | 0 |
| C=C1CCCN1[SiH](C)C | 4 |
| C[SiH](C)CC1=NCCC1 | 28 |
| C[SiH](C)/C=C1/CCCN1 | 51 |
| CCCN=C=C[SiH](C)C | 123 |
| C=CC(C[SiH](C)C)N=C | 154 |

---

| isomer | energy |
|---|---|
| P=NC1=CCOC1 | 0 |
| N#CCOCC=P | 9 |
| C1OCC23N=[PH]2C13 | 12 |

---

| isomer | energy |
|---|---|
| OC1=CC(F)COC1=S | 0 |
| C=C(F)CC(=O)C(=O)S | 10 |
| C=C(F)CC(=O)C(O)=S | 16 |
| O=C1CC(F)COC1=S | 22 |
| O=CC(F)CC(=O)C=S | 55 |
| C=C(F)COC(=S)C=O | 90 |
| O=CC(F)CC(O)=C=S | 131 |

---

| isomer | energy |
|---|---|
| N=CC(Cl)(C=O)CC#CCl | 0 |
| Cl/C=C1\C[C@]12C=NO[C@H]2Cl | 75 |
| ClC#CCC1(Cl)C=NOC1 | 95 |
| C=C=C(Cl)N1C=C(Cl)CO1 | 170 |
| ClC#CCC1(Cl)[C]NOC1 | 237 |
| ClC#CCC1=CN(Cl)OC1 | 238 |

---

| isomer | energy |
|---|---|
| C[C@]1(F)CPO[C@H](C#N)C1 | 0 |
| C[C@]1(F)CP[C@](O)(C#N)C1 | 43 |
| C[C@]1(F)CP[C@@](O)(C#N)C1 | 44 |
| CC(F)(CP)CC(=O)C#N | 95 |
| CC(F)(/C=C(\O)C#N)CP | 124 |

---

| isomer | energy |
|---|---|
| CC(C)C(C)(N)C#C/C=C/N | 0 |
| CC(C)C(C)(N)C#CCC=N | 15 |
| CC(C)C1(C)N/C1=C/CC=N | 33 |
| CC(C)C(C)([NH3+])C#C/C=C/[NH-] | 201 |